Lowest calculated barriers found (gas phase, electronic energies; products apart; closed-shell steps only)

Reactant: S=C(CCl)SCC1=CC1
Product: C=C1CC1SC(=S)CCl
Barrier: 93 ± 3 kJ/mol
Reaction energy: -59 ± 3 kJ/mol

Reactant: S=C(CCl)SCC1=CC1
Product: C=C=CCSC(=S)CCl
Barrier: 221 ± 3 kJ/mol
Reaction energy: -82 ± 3 kJ/mol

Reactant: S=C(CCl)SCC1=CC1
Product: S/C(=C/Cl)SCC1=CC1
Barrier: 235 ± 3 kJ/mol
Reaction energy: 36 ± 3 kJ/mol

Reactant: S=C(CCl)SCC1=CC1
Product: C=C1C=C1.S=C(S)CCl
Barrier: 244 ± 9 kJ/mol
Reaction energy: 125 ± 3 kJ/mol

Reactant: C#CN(C)OCC/C=C\C
Product: C/C=C\CC=O.C=C=NC
Barrier: 118 ± 3 kJ/mol
Reaction energy: -182 ± 3 kJ/mol

Reactant: CC#CC/C(=C/C)NC
Product: C=C=CC.CC=C=NC
Barrier: 257 ± 3 kJ/mol
Reaction energy: 123 ± 3 kJ/mol

Reactant: ClC1CCOCC1
Product: C1=CCOCC1.Cl
Barrier: 264 ± 2 kJ/mol
Reaction energy: 88 ± 2 kJ/mol

Reactant: ClC1CCOCC1
Product: C1C[C@H]2C[C@H]2O1.Cl
Barrier: 287 ± 2 kJ/mol
Reaction energy: 133 ± 2 kJ/mol

Reactant: ClC1CCOCC1
Product: ClC1CCCOC1
Barrier: 314 ± 2 kJ/mol
Reaction energy: 1 ± 2 kJ/mol

Reactant: ClC1CCOCC1
Product: C=CC(Cl)CCO
Barrier: 327 ± 2 kJ/mol
Reaction energy: 58 ± 2 kJ/mol

Reactant: ClC1CCOCC1
Product: CCC(Cl)CC=O
Barrier: 382 ± 9 kJ/mol
Reaction energy: 4 ± 2 kJ/mol

Reactant: ClC1CCOCC1
Product: OCCC1(Cl)CC1
Barrier: 458 ± 9 kJ/mol
Reaction energy: 84 ± 2 kJ/mol

Reactant: OC(O)=C=C1CC1N=S
Product: O=C(O)C#CC/C=N\S
Barrier: 15 ± 9 kJ/mol
Reaction energy: -231 ± 9 kJ/mol

Reactant: OC(O)=C=C1CC1N=S
Product: C=c1cnsc1=C(O)O
Barrier: 60 ± 9 kJ/mol
Reaction energy: -327 ± 9 kJ/mol

Reactant: OC(O)=C=C1CC1N=S
Product: CC(C#CC(=O)O)N=S
Barrier: 159 ± 9 kJ/mol
Reaction energy: -162 ± 9 kJ/mol

Reactant: C=NC(C)/C=C/N
Product: C#N.C/C=C/CN
Barrier: 198 ± 2 kJ/mol
Reaction energy: 28 ± 2 kJ/mol

Reactant: C=NC(C)/C=C/N
Product: C=NC(C)CC=N
Barrier: 275 ± 2 kJ/mol
Reaction energy: -8 ± 2 kJ/mol

Reactant: C=NC(C)/C=C/N
Product: C[C@H]1[C@H]([C]N)N1C
Barrier: 280 ± 2 kJ/mol
Reaction energy: 176 ± 2 kJ/mol

Reactant: C=NC(C)/C=C/N
Product: C/C=C/C=N.C=N
Barrier: 286 ± 2 kJ/mol
Reaction energy: 66 ± 2 kJ/mol

Reactant: C=NC(C)/C=C/N
Product: CC1=NCC(N)C1
Barrier: 289 ± 2 kJ/mol
Reaction energy: -96 ± 2 kJ/mol

Reactant: C=C1C(C)(C)SC1(C)F
Product: C=C1SC(C)(C)C1=C.F
Barrier: 211 ± 3 kJ/mol
Reaction energy: 56 ± 3 kJ/mol

Reactant: C=C1C(C)(C)SC1(C)F
Product: C=C(C)C(=C)C(C)(F)S
Barrier: 229 ± 9 kJ/mol
Reaction energy: 29 ± 3 kJ/mol

Reactant: C=C1C(C)(C)SC1(C)F
Product: CC1=C(CF)C(C)(C)S1
Barrier: 232 ± 3 kJ/mol
Reaction energy: 7 ± 3 kJ/mol

Reactant: C=C1C(C)(C)SC1(C)F
Product: C=C(F)C(=C)C(C)(C)S
Barrier: 234 ± 9 kJ/mol
Reaction energy: 39 ± 3 kJ/mol

Reactant: C[C@H]1C[C@H]2C=C2N1
Product: C=CC.N=C1C=C1
Barrier: 154 ± 2 kJ/mol
Reaction energy: 54 ± 2 kJ/mol